Computed reactions and their energies (electronic energies, gas phase; closed-shell steps only; from a machine-learned potential, ±0.5 kcal/mol)

Start: F[C@H]1[C@@H]2BCSN12
→ FCC1=NSCB1: ΔE -21.8 kcal/mol